Easiest reactions found, calculated (gas phase, no zero-point energy; products apart; closed-shell steps only; machine-learned potential)

reactant: CN1C=CNC1
product: C=[NH+][CH-]/C=N/C
reaction energy: 21 ± 1 kcal/mol
barrier: 37 ± 1 kcal/mol

reactant: CN1C=CNC1
product: C[NH+]1C=C[N-]C1
reaction energy: 30 ± 1 kcal/mol
barrier: 58 ± 1 kcal/mol

reactant: CN1C=CNC1
product: CN1[CH-][NH+]=CC1
reaction energy: 31 ± 1 kcal/mol
barrier: 62 ± 1 kcal/mol

reactant: CN1C=CNC1
product: C=NC/C=N/C
reaction energy: 5 ± 1 kcal/mol
barrier: 67 ± 1 kcal/mol

reactant: CN1C=CNC1
product: C=[N+]1[CH-]CNC1
reaction energy: 27 ± 1 kcal/mol
barrier: 79 ± 1 kcal/mol

---

reactant: C/C=C(\O)CC(C)OC
product: C=C(O)CC.C=COC
reaction energy: 26 ± 1 kcal/mol
barrier: 65 ± 1 kcal/mol

reactant: C/C=C(\O)CC(C)OC
product: CCC(=O)CC(C)OC
reaction energy: -8 ± 1 kcal/mol
barrier: 66 ± 1 kcal/mol

reactant: C/C=C(\O)CC(C)OC
product: C/C=C(O)/C=C/C.CO
reaction energy: 17 ± 1 kcal/mol
barrier: 72 ± 1 kcal/mol

reactant: C/C=C(\O)CC(C)OC
product: C/C=C\C(O)=C\C.CO
reaction energy: 20 ± 1 kcal/mol
barrier: 73 ± 1 kcal/mol

reactant: C/C=C(\O)CC(C)OC
product: C=C(O)C(C)C.CC=O
reaction energy: 6 ± 1 kcal/mol
barrier: 83 ± 1 kcal/mol

reactant: C/C=C(\O)CC(C)OC
product: CC=C=CC(C)OC.O
reaction energy: 31 ± 1 kcal/mol
barrier: 87 ± 1 kcal/mol

reactant: C/C=C(\O)CC(C)OC
product: CC=C=O.COC(C)C
reaction energy: 22 ± 1 kcal/mol
barrier: 93 ± 1 kcal/mol

reactant: C/C=C(\O)CC(C)OC
product: C.C/C=C(\O)CC(C)=O
reaction energy: -4 ± 1 kcal/mol
barrier: 94 ± 2 kcal/mol

reactant: C/C=C(\O)CC(C)OC
product: CC[C@]1(O)CO[C@H](C)C1
reaction energy: -14 ± 1 kcal/mol
barrier: 94 ± 1 kcal/mol